Brc1ccccc1 with 5 partners: lowest computed barriers found (electronic energies, gas phase; relative to the pair in contact; products in contact; ±0.6 kcal/mol)

| partner | products | barrier (kcal/mol) | reaction energy (kcal/mol) |
|---|---|---|---|
| hydroxide | Brc1c[c-]ccc1.O | 3.4 | 1.1 |
| chloride | Clc1ccccc1.[Br-] | 34.3 | -7.7 |
| methoxide | Brc1[c-]cccc1.CO | 2.1 | -0.1 |
| protonated formaldehyde | Br[C@@]12C=C[C@@H](C=C1)[OH+]C2 | 16.3 | 15.7 |
| hydronium | BrC1=C[CH+]C=CC1.O | 5.9 | 2.6 |